Addition, calculated (gas phase, electronic energies; relative to separate molecules; closed-shell steps only)

reaction energy in kcal/mol
CC(=O)CCN.c1ccncc1>>CC(=O)C[C@H](N)[C@@H]1C=CCN=C1  9.0 ± 0.8
C/C=C/C=O.C=CC=C>>C=C[C@H](C=O)[C@H](C)C=C  -14.2 ± 0.4
C=CCCN.c1c[nH]cn1>>NC/C=C/CC1CN=CN1  -4.5 ± 0.7
CS/C=C/C=O.F>>CSC(F)/C=C\O  -0.4 ± 0.5
C=P.N/C=C/C=O>>CPOC=C=CN  -4.3 ± 0.5
Cl.O=C/C=C\Oc1ccccc1>>O/C=C\C(Cl)Oc1ccccc1  -9.8 ± 0.8
C#CC(F)SC.NS/C(N)=C\O>>CSC(F)=C=CC(N)(CO)SN  -24.5 ± 0.8
C=[O+][O-].NCF>>NC(F)COO  -54.5 ± 0.4
C=CC=C.CN(C)CN>>C/C=C/CNCN(C)C  -15.6 ± 0.6
BC.NCCc1ccccc1>>CBC1C=CC(CCN)=CC1  3.9 ± 0.8
C1=CCC=C1.O=C/C=C/c1ccco1>>O=C=CC(c1ccco1)C1CC=CC1  -12.6 ± 0.6
F.O=C/C=C/F>>O=CCC(F)F  -17.9 ± 0.4
C=C/C=C/C=O.CCO>>C=C[C@H](CC=O)[C@@H](C)O  -21.0 ± 0.4
C=COC.O=C/C=C/C(F)F>>CO[C@H](C)[C@H](C=C=O)C(F)F  -22.4 ± 0.8
CN(C)/C=C/C=O.c1ccoc1>>CN(C)[C@H](C=C=O)[C@@H]1CC=CO1  4.1 ± 0.8
C=C/C=C/OC.O=C/C=C\Br>>C=CC(COC)OC=C=CBr  14.0 ± 0.8
O.O=C/C=C/C(F)F>>O/C=C\C(O)C(F)F  -8.5 ± 0.6
CC1=CC1C=S.CCC1=C(Br)ON1>>CCC1=NO[C@]1(Br)[C@]1(C)C[C@H]1C=S  -66.4 ± 0.9
O=C/C=C\Br.O=CO>>O=CCC(Br)OC=O  -13.0 ± 0.6
C#N.CO/C=C/C=O>>COC(C#N)/C=C\O  -11.4 ± 0.6
C=CC=O.Cl>>C=CC(O)Cl  -7.4 ± 0.3
O=C/C=C\C1CO1.S>>O[C@H](S)/C=C\[C@@H]1CO1  -8.9 ± 0.6
C=CO.N#C/C=C/C=O>>C=COC(C#N)CC=O  -9.9 ± 0.6
C=CC=C.NC[SiH3]>>C=CCC[SiH2]CN  -27.4 ± 0.5
C=COC.NC[SiH3]>>COC(C)[SiH2]CN  -23.8 ± 0.5